Calculated barriers for different R in [R]CS(=O)(=O)Cl with dimethylamine (electronic energies, gas phase; relative to separate molecules; products in contact; lowest routes found; ±3 kJ/mol)

R = cyano: CNC.N#CCS(=O)(=O)Cl → C[N+](C)=S(=O)(O)CC#N.[Cl-]

R,barrier / kJ/mol,reaction energy / kJ/mol
carboxymethyl,218,+101
cyano,188,+100
methoxymethyl,214,+107
trifluoromethyl,200,+100
ethynyl,195,+101